Calculated relative energies of isomers, kcal/mol (gas phase, no zero-point energy; best shapes found; machine-learned potential, ±0.6 kcal/mol)

COC(CO)C(C)=N  0.0
C=C(N)C(CO)OC  1.0
CO[C@@H]1CO[C@]1(C)N  5.5

---

CC(=O)B1OCCS1  0.0
C=C(O)B1OCCS1  2.8
C=CSB(O)C(C)=O  9.6
C=COB(S)C(C)=O  14.3
CC(=O)[BH-]1[O+]=CCS1  44.3
CC(=O)[BH-]1OCC=[S+]1  44.3
CC(=O)BOCC=S  45.8